Isomers by computed energy, kJ/mol (gas phase, no zero-point energy; best shapes found; from a machine-learned potential)

| isomer | energy |
|---|---|
| CNC(Cl)C(=O)O | 0 |
| CC(NCl)C(=O)O | 80 ± 2 |
| CC(NCl)=C(O)O | 164 ± 2 |
| CC1N(Cl)C1(O)O | 224 ± 2 |

| isomer | energy |
|---|---|
| C/C=N/C(O)C(=O)N=S | 0 |
| C/C=N/C1ON(S)C1=O | 81 ± 9 |
| C/C=N/C(C=O)ON=S | 126 ± 9 |
| CC(S)/N=C\C(=O)N=O | 127 ± 9 |